Partners for N=C[SiH3]: lowest calculated barriers found (electronic energies, gas phase; relative to separate molecules; ±0.4 kcal/mol)

| partner | products | barrier (kcal/mol) | reaction energy (kcal/mol) |
|---|---|---|---|
| hydrogen chloride | NC([SiH3])Cl | 8.4 | -20.4 |
| phosphine | NC([SiH3])P | 31.9 | -22.6 |
| dimethylamine | CN(C)C(N)[SiH3] | 33.8 | -17.7 |
| formonitrile oxide | [SiH3]C1NC=NO1 | 7.0 | -40.5 |